Easiest reactions found, calculated (gas phase, electronic energies; relative to separate molecules; products apart, ions in contact; closed-shell steps only; from a machine-learned potential)

reactant: C=C([SiH2]Cl)[N+]1(CC)[BH2-]C1
product: C=C([SiH2]Cl)N(BC)CC
barrier: 45.5 ± 2.1 kcal/mol
reaction energy: -41.0 ± 0.6 kcal/mol

reactant: C=C([SiH2]Cl)[N+]1(CC)[BH2-]C1
product: C/C([SiH2]Cl)=[N+]1\[BH2-]C1.C=C
barrier: 58.0 ± 0.6 kcal/mol
reaction energy: +25.1 ± 0.6 kcal/mol

reactant: N=CC([SiH3])=C=NNCBr
product: N#CC([SiH3])C=N.N=CBr
barrier: 32.0 ± 0.6 kcal/mol
reaction energy: -19.6 ± 0.6 kcal/mol

reactant: N=CC([SiH3])=C=NNCBr
product: Br.C=NN=C=C([SiH3])C=N
barrier: 35.3 ± 0.6 kcal/mol
reaction energy: +18.2 ± 0.7 kcal/mol

reactant: N=CC([SiH3])=C=NNCBr
product: C=N.N#CC([SiH3])(Br)C=N
barrier: 39.4 ± 0.6 kcal/mol
reaction energy: -9.3 ± 0.6 kcal/mol

reactant: N=CC([SiH3])=C=NNCBr
product: N=CC(=[SiH2])/C=N/NCBr
barrier: 49.2 ± 0.7 kcal/mol
reaction energy: +9.7 ± 0.6 kcal/mol

reactant: N=CC([SiH3])=C=NNCBr
product: N=C/C([SiH3])=C\N=N\CBr
barrier: 70.8 ± 0.6 kcal/mol
reaction energy: -1.9 ± 0.6 kcal/mol

reactant: C=C1COC=CC(=O)C1
product: C=C1CC(=O)C(C=O)C1
barrier: 36.6 ± 0.4 kcal/mol
reaction energy: -12.9 ± 0.4 kcal/mol

reactant: C=C1COC=CC(=O)C1
product: C=C1COC(C=C=O)C1
barrier: 48.5 ± 0.5 kcal/mol
reaction energy: +9.8 ± 0.4 kcal/mol

reactant: C=C1COC=CC(=O)C1
product: C=C1C=C(O)C=COC1
barrier: 63.5 ± 0.4 kcal/mol
reaction energy: +5.0 ± 0.4 kcal/mol

reactant: C=C1COC=CC(=O)C1
product: C=C1COC=C=C(O)C1
barrier: 65.5 ± 0.4 kcal/mol
reaction energy: +36.5 ± 0.4 kcal/mol

reactant: C=C1COC=CC(=O)C1
product: C=COCC(=C)C=C=O
barrier: 76.1 ± 0.4 kcal/mol
reaction energy: +21.7 ± 0.4 kcal/mol

reactant: C[C@@H]1N[C@]1(O)[C@H]1C=N1
product: C[C@H](N)C(=O)[C@H]1C=N1
barrier: 42.7 ± 0.6 kcal/mol
reaction energy: -20.9 ± 0.6 kcal/mol

reactant: C[C@@H]1N[C@]1(O)[C@H]1C=N1
product: C[C@@H]1N=C1[C@H]1C=N1.O
barrier: 63.9 ± 0.6 kcal/mol
reaction energy: +21.7 ± 0.6 kcal/mol

reactant: C[C@@H]1N[C@]1(O)[C@H]1C=N1
product: C1=CN1.CC1NC1=O
barrier: 69.7 ± 0.6 kcal/mol
reaction energy: +56.4 ± 0.6 kcal/mol

reactant: C[C@@H]1N[C@]1(O)[C@H]1C=N1
product: C=C[C@@](N)(O)[C@H]1C=N1
barrier: 70.0 ± 0.6 kcal/mol
reaction energy: -10.4 ± 0.6 kcal/mol

reactant: CC/C(CN)=C(\O)ON
product: C.C=C(CN)C(=O)ON
barrier: 60.5 ± 0.6 kcal/mol
reaction energy: -6.6 ± 0.6 kcal/mol

reactant: CC/C(CN)=C(\O)ON
product: CCC(=C=O)CN.NO
barrier: 61.0 ± 0.6 kcal/mol
reaction energy: +14.1 ± 0.6 kcal/mol

reactant: CONSC(C)(C)Br
product: CON[S+]=C(C)C.[Br-]
barrier: 29.5 ± 0.6 kcal/mol
reaction energy: +28.8 ± 0.6 kcal/mol

reactant: CONSC(C)(C)Br
product: Br.C=C(C)SNOC
barrier: 36.6 ± 0.6 kcal/mol
reaction energy: +22.4 ± 0.6 kcal/mol

reactant: CONSC(C)(C)Br
product: CONC(C)(C)SBr
barrier: 43.7 ± 0.6 kcal/mol
reaction energy: -5.2 ± 0.6 kcal/mol

reactant: C=CO/C=C/C.CC1C=C1[C]N
product: C=CO[C@@H](C=C)[C@]1([C]N)C[C@H]1C
barrier: 19.6 ± 0.9 kcal/mol
reaction energy: -44.8 ± 0.9 kcal/mol

reactant: CC1(OC=O)NS1
product: C/C(=[NH+]/[S-])OC=O
barrier: 27.3 ± 0.5 kcal/mol
reaction energy: +0.2 ± 0.5 kcal/mol

reactant: CC1(OC=O)NS1
product: CC1=NS1.O=CO
barrier: 31.6 ± 0.5 kcal/mol
reaction energy: +15.3 ± 0.5 kcal/mol

reactant: CC1(OC=O)NS1
product: CC(=O)[NH+]([S-])C=O
barrier: 34.9 ± 0.5 kcal/mol
reaction energy: +8.2 ± 0.5 kcal/mol

reactant: CC1(OC=O)NS1
product: CC(=N)SOC=O
barrier: 41.5 ± 0.5 kcal/mol
reaction energy: -7.0 ± 0.5 kcal/mol

reactant: CC1(OC=O)NS1
product: C=C1NS1.O=CO
barrier: 59.4 ± 0.5 kcal/mol
reaction energy: +26.1 ± 0.5 kcal/mol